Addition: 10 computed examples (electronic energies, gas phase; relative to separate molecules; closed-shell steps only)

barrier, reaction energy in kcal/mol
O=C(Cl)C1=NS1.OC/N=C\Br>>O=C(Cl)[C@@H]1SN1[C@H](Br)/N=C/O  20.3 ± 0.8  -40.0 ± 0.8
C=C(F)C(=C)Br.C=CC(=O)S>>C=CC(=S)OC(C)(F)C(=C)Br  27.8 ± 0.8  -13.5 ± 0.8
C=C=C(Cl)CF.O[C@@H]1[C@H](S)[C@H]1Cl>>FC/C(Cl)=C/CO[C@@H]1[C@H](S)[C@H]1Cl  50.3 ± 0.8  -29.1 ± 0.8
BrC1CN=CS1.CC1=NC1C=N>>C[C@@]1(N2CS[C@H](Br)C2)N=C1C=N  34.5 ± 0.8  -3.6 ± 0.8
C=NCSCF.CC(O)(O)C=N>>CC(O)(O)/C=N/CNCSCF  58.8 ± 2.2  -17.5 ± 0.8
C#CF.CCC(=N)S>>C=C(F)NC(=S)CC  26.1 ± 0.6  -62.5 ± 0.6
CCC(C)=N.ClC1=CCC=C1>>CC/C(C)=N\[C@@H]1CC=C[C@H]1Cl  45.3 ± 0.8  -15.8 ± 0.8
C=CC(F)P.N=C(N)CS>>C[C@@H](/N=C(/N)CS)[C@@H](F)P  62.6 ± 0.7  -20.7 ± 0.7
C=C1COC1N.N=C/C(O)=C\F>>N=CC(=O)[C@@H](F)C[C@@H]1CO[C@@H]1N  26.9 ± 0.8  -37.2 ± 0.8
BrC1CN=CS1.CC1=NC1C=N>>C[C@@]1([C@@H]2N=C[C@H](Br)S2)N[C@H]1C=N  33.8 ± 0.9  -26.9 ± 0.8